Computed reactions, easiest found (gas phase, no zero-point energy; products apart; from a machine-learned potential)

product, barrier, reaction energy (kcal/mol)

From C=NC(Cl)CNC
C/N=C\Cl.C=NC	50.1 ± 0.5	+18.3 ± 0.5
CN1CNC(Cl)C1	51.6 ± 0.5	-8.8 ± 0.5
C/N=C/Cl.C=NC	52.5 ± 0.5	+20.7 ± 0.5
C=N/C=C\NC.Cl	61.3 ± 0.5	+11.6 ± 0.5
CN[C@@H]1[C@H](Cl)N1C	63.4 ± 0.5	+14.3 ± 0.5

From CC(=S)C(C)C=S
C=C1S[C@@H](S)[C@H]1C	40.0 ± 0.5	+1.1 ± 0.5
CC1=CSC1(C)S	43.7 ± 0.5	+0.6 ± 0.5
C/C(S)=C(\C)C=S	47.7 ± 0.5	-3.4 ± 0.5
CC1=C(C)SSC1	50.4 ± 2.1	-18.7 ± 0.5
C/C=C/S.C=C=S	52.9 ± 0.5	+29.6 ± 0.5
C/C=C\S.C=C=S	54.7 ± 0.5	+29.2 ± 0.5
C=C1SSCC1C	57.5 ± 0.5	-15.9 ± 0.5